Computed reactions, easiest found (gas phase, electronic energies; relative to separate molecules; products apart, ions in contact; closed-shell steps only)

Reactions of C/C(N)=C(/O)P.CC1=C2NC12C=O
→ CC1=C(C=O)NC1P/C(O)=C(\C)N: Ea = 6 ± 4 kJ/mol   ΔE = -316 ± 4 kJ/mol

* * *

Reactions of C/N=C/CB(C)O
→ C=CN(C)B(C)O: Ea = 88 ± 2 kJ/mol   ΔE = -71 ± 2 kJ/mol
→ CN/C=C\B(C)O: Ea = 245 ± 2 kJ/mol   ΔE = +9 ± 2 kJ/mol
→ C/C=N/C.CB=O: Ea = 287 ± 2 kJ/mol   ΔE = +59 ± 2 kJ/mol
→ CC1CB(O)N1C: Ea = 305 ± 2 kJ/mol   ΔE = -41 ± 2 kJ/mol

* * *

Reactions of O=C(F)/C=C\C(O)Oc1ccccc1
→ O=C/C=C\C(=O)F.Oc1ccccc1: Ea = 190 ± 4 kJ/mol   ΔE = +50 ± 4 kJ/mol
→ F.O=C=C/C=C(\O)Oc1ccccc1: Ea = 275 ± 4 kJ/mol   ΔE = +110 ± 4 kJ/mol

* * *

Reactions of C=C(C)CC(N)SN
→ C=C(C)C.N=CSN: Ea = 216 ± 2 kJ/mol   ΔE = +61 ± 2 kJ/mol
→ C=C(C)CC=[NH2+].N[S-]: Ea = 225 ± 9 kJ/mol   ΔE = +217 ± 9 kJ/mol
→ C=C(C)CC(N)=S.N: Ea = 261 ± 2 kJ/mol   ΔE = -45 ± 2 kJ/mol
→ CC1(C)CC(SN)N1: Ea = 283 ± 9 kJ/mol   ΔE = +24 ± 2 kJ/mol

* * *

Reactions of C/C=C(\Cl)CN.NC1=NCC1F
→ CCC(Cl)(CN)N1CC(F)=C1N: Ea = 179 ± 4 kJ/mol   ΔE = -27 ± 4 kJ/mol
→ CC(/N=C(/N)C(C)F)=C(\Cl)CN: Ea = 299 ± 9 kJ/mol   ΔE = -149 ± 4 kJ/mol

* * *

Reactions of O=C(/C=C/CO)CF
→ O=C(CF)CC1CO1: Ea = 286 ± 2 kJ/mol   ΔE = +47 ± 2 kJ/mol
→ OC/C=C/C(O)=C\F: Ea = 287 ± 2 kJ/mol   ΔE = +44 ± 2 kJ/mol
→ OCC=C=C(O)CF: Ea = 304 ± 2 kJ/mol   ΔE = +102 ± 2 kJ/mol
→ O/C(=C/C1CO1)CF: Ea = 316 ± 2 kJ/mol   ΔE = +86 ± 2 kJ/mol
→ C=C=CC(=O)CF.O: Ea = 326 ± 2 kJ/mol   ΔE = +93 ± 2 kJ/mol
→ O/C=C\C=C(\O)CF: Ea = 380 ± 2 kJ/mol   ΔE = +17 ± 2 kJ/mol
→ C=CC(=O)CF.C=O: Ea = 398 ± 2 kJ/mol   ΔE = +83 ± 2 kJ/mol

* * *

Reactions of COC1CC(F)=N1
→ C=C(F)/N=C/OC: Ea = 109 ± 2 kJ/mol   ΔE = -47 ± 2 kJ/mol
→ C=COC.N#CF: Ea = 229 ± 2 kJ/mol   ΔE = +109 ± 2 kJ/mol
→ C=O.FC1CC=N1: Ea = 248 ± 2 kJ/mol   ΔE = +88 ± 2 kJ/mol

* * *

Reactions of C/C(=C(/N)C(C)Cl)C(C)C
→ C=C(/C(N)=C/C)C(C)C.Cl: Ea = 168 ± 3 kJ/mol   ΔE = +70 ± 3 kJ/mol
→ C=C(/C(N)=C\C)C(C)C.Cl: Ea = 196 ± 3 kJ/mol   ΔE = +76 ± 3 kJ/mol
→ CC(C)[C@H](C)C(=N)[C@@H](C)Cl: Ea = 288 ± 3 kJ/mol   ΔE = -12 ± 3 kJ/mol
→ C.C/C=C(\C)C(=N)C(C)Cl: Ea = 340 ± 3 kJ/mol   ΔE = +61 ± 3 kJ/mol